Lowest calculated barriers found (electronic energies, gas phase; reactants and products apart; closed-shell steps only)

Reactant: CC(C)(C)C1=NOO1
Product: CC(C)(C)C(=O)N=O
Reaction energy: -44 ± 2 kcal/mol
Barrier: 17 ± 2 kcal/mol

* * *

Reactant: CCC/C=C(/N)OC(S)CC
Product: C=C.C=C[C@@H](N)O[C@H](S)CC
Reaction energy: 31 ± 1 kcal/mol
Barrier: 67 ± 1 kcal/mol

Reactant: CCC/C=C(/N)OC(S)CC
Product: CCC/[C-]=C(/[NH3+])OC(S)CC
Reaction energy: 67 ± 1 kcal/mol
Barrier: 75 ± 1 kcal/mol

* * *

Reactant: N#COCBr.OC1C=CC1
Product: N=C(OCBr)[C@@H]1C=C[C@@H]1O
Reaction energy: -29 ± 1 kcal/mol
Barrier: 35 ± 1 kcal/mol

Reactant: N#COCBr.OC1C=CC1
Product: N=C(OCBr)C1C=C(O)C1
Reaction energy: -37 ± 1 kcal/mol
Barrier: 35 ± 1 kcal/mol

Reactant: N#COCBr.OC1C=CC1
Product: OC1=CC(/N=C/OCBr)C1
Reaction energy: -28 ± 1 kcal/mol
Barrier: 37 ± 1 kcal/mol

Reactant: N#COCBr.OC1C=CC1
Product: N=C(OCBr)OC1C=CC1
Reaction energy: -26 ± 1 kcal/mol
Barrier: 43 ± 1 kcal/mol

* * *

Reactant: C[C@@H](C=N)C[C@](S)(Cl)NC=O
Product: CC(C=N)C/C(S)=N/C=O.Cl
Reaction energy: 14 ± 1 kcal/mol
Barrier: 27 ± 1 kcal/mol

Reactant: C[C@@H](C=N)C[C@](S)(Cl)NC=O
Product: CC(C=N)CC(=S)NC=O.Cl
Reaction energy: 3 ± 1 kcal/mol
Barrier: 33 ± 1 kcal/mol

Reactant: C[C@@H](C=N)C[C@](S)(Cl)NC=O
Product: C[C@@H](C=N)C[C@](S)(Cl)/N=C/O
Reaction energy: 9 ± 1 kcal/mol
Barrier: 48 ± 1 kcal/mol

Reactant: C[C@@H](C=N)C[C@](S)(Cl)NC=O
Product: CC(C=N)CC(=N)Cl.O=CS
Reaction energy: 17 ± 1 kcal/mol
Barrier: 56 ± 1 kcal/mol

Reactant: C[C@@H](C=N)C[C@](S)(Cl)NC=O
Product: CC(C=N)C/C(Cl)=N/C=O.S
Reaction energy: 20 ± 1 kcal/mol
Barrier: 61 ± 1 kcal/mol